Calculated barriers (gas phase, no zero-point energy; from a machine-learned potential)

Start: C=C(C)C(O)(O)CC(F)(F)F
1. C=C(C)C(=O)CC(F)(F)F.O; activation energy 188 ± 3 kJ/mol  (loss of water)
2. CC1(C)OC1(O)CC(F)(F)F; activation energy 262 ± 3 kJ/mol
3. C=C(C)/C(O)=C\C(F)(F)F.O; activation energy 296 ± 3 kJ/mol  (loss of water)
4. C=C(C)C(=O)O.CC(F)(F)F; activation energy 304 ± 3 kJ/mol
5. C=C(C)C(O)(O)C=C(F)F.F; activation energy 322 ± 3 kJ/mol  (loss of hydrogen fluoride)
6. C=CC.O=C(O)CC(F)(F)F; activation energy 343 ± 3 kJ/mol  (loss of propene)

* * *

Start: CC(C)(C)C(O)(O)Cc1cccs1
1. CC(C)(C)C(=O)Cc1cccs1.O; activation energy 183 ± 4 kJ/mol  (loss of water)
2. CC(C)C.O=C(O)Cc1cccs1; activation energy 349 ± 4 kJ/mol

* * *

Start: C=C(C)CC(O)O
1. C=C(C)C.O=CO; activation energy 166 ± 1 kJ/mol  (loss of formic acid)
2. C=C(C)CC=O.O; activation energy 193 ± 1 kJ/mol  (loss of water)
3. C=C(C)/C=C/O.O; activation energy 297 ± 1 kJ/mol  (loss of water)
4. C=C(C)/C=C\O.O; activation energy 307 ± 1 kJ/mol  (loss of water)
5. C[C@H]1CO[C@H](O)C1; activation energy 340 ± 1 kJ/mol
6. C=C(C)O.C=CO; activation energy 376 ± 2 kJ/mol
7. C=C(C)C(O)CO; activation energy 458 ± 1 kJ/mol

* * *

Start: CC(O)(O)Cc1ccccc1
1. CC(=O)Cc1ccccc1.O; activation energy 196 ± 2 kJ/mol  (loss of water)
2. C=C1C=CC=CC1.CC(=O)O; activation energy 236 ± 2 kJ/mol  (loss of acetic acid)
3. C/C(O)=C\c1ccccc1.O; activation energy 291 ± 2 kJ/mol  (loss of water)
4. C=C(O)O.C=C1C=CC=CC1; activation energy 356 ± 2 kJ/mol
5. C.OC(O)=Cc1ccccc1; activation energy 458 ± 2 kJ/mol  (loss of methane)

* * *

Start: N#CCC(O)(O)Cc1ccc(F)cc1
1. C=C=N.O=C(O)Cc1ccc(F)cc1; activation energy 199 ± 4 kJ/mol
2. N#CCC(=O)Cc1ccc(F)cc1.O; activation energy 209 ± 4 kJ/mol  (loss of water)
3. CC#N.O=C(O)Cc1ccc(F)cc1; activation energy 307 ± 4 kJ/mol
4. Cc1ccc(F)cc1.N#CCC(=O)O; activation energy 353 ± 4 kJ/mol

* * *

Start: CS(=O)(=O)C(O)(O)CO
1. CS(=O)O.O=C(O)CO; activation energy 93 ± 3 kJ/mol
2. CS(=O)(=O)C(=O)CO.O; activation energy 192 ± 3 kJ/mol  (loss of water)
3. CS1(=O)(O)OCC1(O)O; activation energy 213 ± 3 kJ/mol
4. C.O=C(O)CO.O=S=O; activation energy 235 ± 3 kJ/mol
5. C=S(=O)(O)C(O)(O)CO; activation energy 273 ± 3 kJ/mol  ([1,3] hydrogen shift)

* * *

Start: O=C(O)C(O)(O)COC(F)(F)F
1. O.O=C(O)C(=O)COC(F)(F)F; activation energy 187 ± 4 kJ/mol  (loss of water)
2. OC1(O)OC1(O)COC(F)(F)F; activation energy 204 ± 4 kJ/mol
3. O.O=C(O)COC(F)(F)F.[C-]#[O+]; activation energy 211 ± 4 kJ/mol
4. O=C(O)C(=O)CO.OC(F)(F)F; activation energy 263 ± 4 kJ/mol
5. O=C(F)F.O=C(O)C(O)(O)CF; activation energy 307 ± 4 kJ/mol
6. O=C(O)COC(F)(F)F.O=CO; activation energy 335 ± 4 kJ/mol  (loss of formic acid)
7. COC(F)(F)F.O=C(O)C(=O)O; activation energy 401 ± 4 kJ/mol

* * *

Start: C=CCC(O)(O)CC1CO1
1. C=CCC(=O)CC1CO1.O; activation energy 188 ± 2 kJ/mol  (loss of water)
2. C=CC.O=C(O)CC1CO1; activation energy 199 ± 2 kJ/mol  (loss of propene)
3. C=CCC(=O)O.C=CCO; activation energy 218 ± 2 kJ/mol
4. C=CCC(O)(O)CCC=O; activation energy 268 ± 9 kJ/mol
5. C=CCC(O)(O)CC(C)=O; activation energy 288 ± 9 kJ/mol
6. C=CCC(O)(O)/C=C\CO; activation energy 289 ± 2 kJ/mol